Lowest calculated barriers found (electronic energies, gas phase; products apart; ±0.02 eV)

From CC[C@]1(C)C[C@H](N)O1
1. C=CN.CCC(C)=O; energy change 0.34 eV, barrier 1.89 eV  (retro-[2+2] cycloaddition)
2. C=C(C)CC.NC=O; energy change -0.10 eV, barrier 2.25 eV  (retro-[2+2] cycloaddition)